Computed reactions, easiest found (gas phase, no zero-point energy; reactants and products apart; closed-shell steps only; machine-learned potential)

reaction, barrier, reaction energy (kJ/mol)
CS(=O)(=O)[C@@H]1CCC=C[C@H]1CC#N>>CS(=O)(O)=C1CCC=CC1CC#N,274 ± 4,+206 ± 4
CS(=O)(=O)[C@@H]1CCC=C[C@H]1CC#N>>C=S1(=O)OC2CCCC1C2CC#N,337 ± 4,+174 ± 4
CS(=O)(=O)[C@@H]1CCC=C[C@H]1CC#N>>CS(=O)(O)=CCC/C=C\C=C\C#N,353 ± 4,+268 ± 4
CC1=C(C)CSC1>>C=C(C)C1(C)CS1,250 ± 9,+69 ± 2
CC1=C(C)CSC1>>Cc1cscc1C.[H][H],266 ± 2,+64 ± 2
CN1C[C@@H](OCN)[C@H]1O>>C=N.CN1C[C@@H](O)[C@H]1O,229 ± 3,+78 ± 3
CN1C[C@@H](OCN)[C@H]1O>>CN(C=O)C[CH-][OH+]CN,290 ± 3,+175 ± 3
CN1C[C@@H](OCN)[C@H]1O>>C[NH+]1C[C-](OCN)C1O,334 ± 3,+248 ± 3
CC1=CC(N)N1N=C=O>>CC(/C=C/N)=N\N=C=O,36 ± 3,-103 ± 3
CC1=CC(N)N1N=C=O>>CC(/C=C\N)=N\N=C=O,81 ± 3,-120 ± 3
CC1=CC(N)N1N=C=O>>CC1=CC2NC(O)=NN12,196 ± 3,-18 ± 3
CC1=CC(N)N1N=C=O>>CC(=C/C=N)/N=N/C=O,211 ± 3,-15 ± 3
BrN=C1CC1.[SiH3][C@@H]1C2=C[C@@H]21>>[SiH3][C@H]1C2=C[C@]21N(Br)C1CC1,100 ± 3,-134 ± 3
CC1(C)CC(P)CNC1(C)C>>C=C(P)CC(C)(C)C(C)(C)N,280 ± 3,+73 ± 3
CC1(C)CC(P)CNC1(C)C>>C=C(C)C(C)(C)CC(P)CN,354 ± 3,+80 ± 3
CC1(C)CC(P)CNC1(C)C>>C.C=C1NCC(P)CC1(C)C,368 ± 9,+66 ± 3
CC1(C)CC(P)CNC1(C)C>>C=C(C)C(C)(C)NCC(C)P,468 ± 3,+87 ± 3
CC1(C)CC(P)CNC1(C)C>>CC(C)(C)C(C)(C)NCC=P,506 ± 4,+95 ± 3
C=C=C(C)C(=O)COCC>>C=C.C=C=C(C)C(=O)CO,307 ± 2,+61 ± 2
CS[C@@]1(C)C[C@H](C=O)[C@@H]1C>>C=CC(C)(C/C=C\O)SC,185 ± 3,+29 ± 3
CS[C@@]1(C)C[C@H](C=O)[C@@H]1C>>C=CC(C)(C/C=C/O)SC,214 ± 3,+29 ± 3
S=CC1CCS1>>C=C.S=CC=S,212 ± 9,+110 ± 2
CS[C@@H]1CCC=C[C@H]1C1CCC1>>C=C.C=C[C@@H]1C=CCC[C@H]1SC,288 ± 9,+94 ± 4
CS[C@@H]1CCC=C[C@H]1C1CCC1>>CS/C=C/CC/C=C/C1CCC1,379 ± 9,+88 ± 4
CS[C@@H]1CCC=C[C@H]1C1CCC1>>CS[C@@H]1CC[C@@H]2C[C@H]1[C@H]1CC[C@@H]21,436 ± 4,-70 ± 4
C=C=C(F)ON=C>>C#N.C=CC(=O)F,60 ± 2,-300 ± 2
C=C=C(F)ON=C>>C=NC(=C)C(=O)F,83 ± 9,-308 ± 2
C=C=C(F)ON=C>>C#CC1(F)ON1C,208 ± 2,+17 ± 2
CC1=C(S)CON1C>>C/N=C(\C)C1(S)CO1,179 ± 9,-45 ± 2
CC1=C(S)CON1C>>C/N=C(/C)C(S)C=O,192 ± 9,-126 ± 2